Calculated reaction energies (gas phase, no zero-point energy; products apart; closed-shell steps only; from a machine-learned potential, ±0.7 kcal/mol)

{
  "reactant": "NCN[C@H]1C=CC(=O)[C@@H]1N",
  "reactions_kcal_mol": [
    {
      "product": "C=N[C@H]1C=CC(=O)[C@@H]1N.N",
      "reaction_energy": 12.7,
      "type": "loss of ammonia"
    },
    {
      "product": "N\\C=C(O)/C=C\\C=N\\CN",
      "reaction_energy": 18.6
    },
    {
      "product": "NCNC1=CC=C(O)C1N",
      "reaction_energy": 8.8
    },
    {
      "product": "NCN[C@H]1C[C@@H]2N[C@H]1C2=O",
      "reaction_energy": 25.1
    }
  ]
}

{
  "reactant": "C#C[C@H]1C[C@]12NS2",
  "reactions_kcal_mol": [
    {
      "product": "C#CC=C.N=C=S",
      "reaction_energy": -30.9
    },
    {
      "product": "N=C1CC=C=CS1",
      "reaction_energy": -35.4
    },
    {
      "product": "C#CC1C/C1=[NH+]/[S-]",
      "reaction_energy": 6.1,
      "type": "ring opening"
    },
    {
      "product": "C#CC(C)C1=NS1",
      "reaction_energy": -13.8
    }
  ]
}

{
  "reactant": "CCC(F)C(C)(C)C(C)C",
  "reactions_kcal_mol": [
    {
      "product": "C/C=C/C(C)(C)C(C)C.F",
      "reaction_energy": 13.4,
      "type": "loss of hydrogen fluoride"
    },
    {
      "product": "CC(C)=C(C)C.CCCF",
      "reaction_energy": 23.2
    }
  ]
}